Loss of acetylene: 5 computed examples (gas phase, electronic energies; products apart; closed-shell steps only)

(barrier, reaction energy; kcal/mol)
C=CC(C)(C)/C=C/CC | C#C.CCCC=C(C)C | 71.4 ± 0.4 | +37.4 ± 0.4
C#CC(O)(SN)N(C)C#CC | C#C.CC#CN(C)C(=O)SN | 52.4 ± 0.8 | -8.1 ± 0.8
C#C[B-](S)([SiH2]F)C(C)=[OH+] | C#C.CC(=O)B(S)[SiH2]F | 29.6 ± 0.7 | +21.9 ± 0.6
C=CNC(=C)/C=N\N | C#C.CC(=N)/C=N\N | 73.9 ± 0.6 | +29.4 ± 0.6
C=CO/C=C(/C=C)CC | C#C.C=CC(C=O)CC | 68.2 ± 0.4 | +28.6 ± 0.4